Lowest calculated barriers found (gas phase, no zero-point energy; relative to the pair in contact; products in contact; closed-shell steps only; machine-learned potential, ±0.8 kcal/mol)

**C=CC/C=C/C#N.[Br-]**

| product | reaction energy (kcal/mol) | barrier (kcal/mol) |
|---|---|---|
| C=CBr.C=C[CH-]C#N | +48.2 | 69.3 |
| C=CC/C=C\Br.[C-]#N | +45.9 | 73.5 |

**N#C/C=C/Cc1ccccc1.[F-]**

| product | reaction energy (kcal/mol) | barrier (kcal/mol) |
|---|---|---|
| F.N#C/C=C/[CH-]c1ccccc1 | -9.7 | 1.7 |
| C=C[CH-]C#N.Fc1ccccc1 | +20.4 | 38.4 |
| C#CCc1ccccc1.F.[C-]#N | +17.6 | 61.9 |
| FCc1ccccc1.[CH-]=CC#N | +47.5 | 91.2 |

**CC#[O+].N#C/C=C/S**

| product | reaction energy (kcal/mol) | barrier (kcal/mol) |
|---|---|---|
| C/C(O)=N/C#CC=[SH+] | +18.3 | 40.2 |
| C=C=[O+]C(C#N)CS | +53.9 | 66.6 |